Computed reactant, transition state and product (gas phase, no zero-point energy; ±0.6 kcal/mol)

CCC(F)(CN)CCl → CCC(Cl)(CN)CF

Reactant (Å):
C 0.15 1.99 1.20
C -0.00 0.48 1.06
C 0.44 -0.06 -0.29
F 1.79 0.31 -0.48
C 0.45 -1.58 -0.34
N -0.79 -2.17 0.14
C -0.23 0.60 -1.48
Cl -2.00 0.39 -1.49
H 1.16 2.31 0.98
H -0.54 2.52 0.55
H -0.08 2.29 2.23
H -1.04 0.17 1.21
H 0.59 -0.04 1.82
H 1.25 -1.90 0.32
H 0.73 -1.88 -1.36
H -1.54 -2.05 -0.54
H -0.67 -3.17 0.27
H -0.04 1.67 -1.48
H 0.15 0.17 -2.40

Transition state (Å), 54.5 kcal/mol above it:
C -0.09 2.00 1.10
C -0.11 0.49 1.05
C 0.19 -0.11 -0.28
F 2.02 0.40 -0.58
C 0.27 -1.61 -0.39
N -0.81 -2.24 0.36
C 0.44 0.67 -1.43
Cl -1.76 0.32 -1.57
H 0.89 2.39 0.82
H -0.85 2.43 0.45
H -0.30 2.34 2.12
H -1.07 0.08 1.36
H 0.63 0.06 1.73
H 1.22 -1.88 0.06
H 0.31 -1.87 -1.45
H -1.68 -2.11 -0.14
H -0.64 -3.23 0.44
H 0.41 1.74 -1.39
H 0.69 0.19 -2.36

Product (Å), at 0.0 kcal/mol:
C -0.26 2.01 1.10
C -0.15 0.50 0.99
C -0.07 -0.06 -0.42
F 2.24 0.41 -0.64
C 0.10 -1.57 -0.44
N -0.94 -2.24 0.32
C 1.01 0.60 -1.26
Cl -1.61 0.32 -1.32
H 0.64 2.51 0.73
H -1.12 2.38 0.53
H -0.39 2.30 2.14
H -0.99 0.01 1.49
H 0.75 0.16 1.50
H 1.06 -1.78 0.03
H 0.17 -1.89 -1.48
H -1.82 -2.18 -0.17
H -0.73 -3.23 0.42
H 0.84 1.67 -1.36
H 1.06 0.14 -2.25

Bond lengths, start to saddle to product (Å; atoms in order): C3–F4 1.41, 1.92, 2.37; C7–Cl8 1.78, 2.23, 2.63; C3–Cl8 2.76, 2.38, 1.81; F4–C7 2.28, 1.82, 1.39


CC1=CBCSN1C(N)=O → CC1=CBCSN1C(=N)O ([1,3] hydrogen shift)

Reactant (Å):
C -1.56 -0.98 -1.50
C -0.34 -0.72 -0.67
C 0.87 -1.27 -0.98
B 2.17 -0.81 -0.34
C 2.14 -0.05 1.04
S 0.53 -0.25 1.82
N -0.48 0.09 0.48
C -1.28 1.25 0.44
N -1.36 1.93 1.61
O -1.87 1.59 -0.57
H -1.40 -1.89 -2.07
H -2.44 -1.07 -0.88
H -1.74 -0.16 -2.19
H 0.86 -1.93 -1.84
H 3.21 -0.96 -0.89
H 2.84 -0.52 1.74
H 2.43 1.00 0.95
H -1.78 2.84 1.53
H -0.68 1.77 2.33

Transition state (Å), 47.8 kcal/mol above it:
C -1.54 -0.85 -1.49
C -0.31 -0.69 -0.65
C 0.88 -1.26 -0.98
B 2.19 -0.87 -0.33
C 2.20 -0.14 1.07
S 0.59 -0.29 1.86
N -0.42 0.08 0.53
C -1.20 1.20 0.63
N -1.33 2.02 1.63
O -1.97 1.62 -0.32
H -1.38 -1.69 -2.16
H -2.41 -1.03 -0.86
H -1.74 0.05 -2.06
H 0.85 -1.88 -1.87
H 3.23 -1.05 -0.88
H 2.89 -0.65 1.75
H 2.53 0.90 0.99
H -2.12 2.46 0.66
H -0.82 1.94 2.50

Product (Å), at 17.5 kcal/mol:
C -1.61 -0.91 -1.36
C -0.35 -0.67 -0.58
C 0.85 -1.18 -0.98
B 2.17 -0.74 -0.37
C 2.20 -0.12 1.08
S 0.61 -0.37 1.90
N -0.44 0.06 0.63
C -1.12 1.27 0.75
N -1.21 2.03 1.76
O -1.74 1.62 -0.39
H -1.51 -1.85 -1.88
H -2.47 -0.94 -0.70
H -1.77 -0.12 -2.09
H 0.81 -1.78 -1.88
H 3.19 -0.81 -0.98
H 2.92 -0.66 1.69
H 2.50 0.93 1.08
H -2.18 2.45 -0.18
H -0.69 1.65 2.55

Changing bonds at start, saddle and product (Å; atoms numbered as listed): N9–H18 1.00, 1.33, 2.22; O10–H18 2.45, 1.30, 0.96


NC/C=C/S → C=CC=S.N (loss of ammonia)

Reactant (Å):
C 0.15 -0.09 -0.46
C 0.83 0.98 -0.87
S 1.00 1.57 -2.51
C 0.09 -0.53 0.97
N -1.29 -0.48 1.47
H -0.38 -0.70 -1.19
H 1.37 1.60 -0.15
H 0.28 0.61 -3.09
H 0.54 -1.53 1.05
H 0.69 0.15 1.58
H -1.87 -1.11 0.93
H -1.32 -0.80 2.42

Transition state (Å), 51.5 kcal/mol above it:
C 1.02 -0.62 -0.33
C 1.29 0.68 -0.68
S 0.30 1.36 -1.93
C 0.12 -0.66 0.87
N -1.14 -0.03 0.28
H 0.64 -1.24 -1.14
H 1.70 1.36 0.06
H -0.77 0.68 -0.78
H -0.13 -1.64 1.26
H 0.47 -0.01 1.67
H -1.78 -0.75 -0.04
H -1.63 0.56 0.94

Product (Å), at 6.3 kcal/mol:
C 1.19 -0.40 -0.96
C 1.62 0.92 -1.36
S 1.99 1.36 -2.88
C 0.87 -0.68 0.31
N -2.19 -0.17 1.50
H 1.13 -1.16 -1.74
H 1.68 1.65 -0.56
H -2.20 0.56 0.81
H 0.54 -1.66 0.62
H 0.92 0.08 1.08
H -2.67 -0.96 1.08
H -2.77 0.15 2.27

Changing bonds at start, saddle and product (Å; atoms numbered as listed): S3–H8 1.34, 1.71, 5.64; C4–N5 1.47, 1.52, 3.32; N5–H8 4.94, 1.33, 1.01